Addition, calculated (gas phase, no zero-point energy; relative to separate molecules; closed-shell steps only; machine-learned potential)

(reaction energy, barrier; kcal/mol)
Cc1ccc(/C=C/C=O)cc1.c1cc[nH]c1 → Cc1ccc(/C=C/[C@H](O)[C@H]2C=CN=C2)cc1: 8.0 ± 1.1, 37.6 ± 1.1
O=C/C=C/C1CCC1.S → O/C=C\C(S)C1CCC1: -11.0 ± 0.6, 21.0 ± 0.7
BO.NCc1ccc(C(F)(F)F)cc1 → NCC1=CC(BO)C(C(F)(F)F)=CC1: -1.8 ± 1.0, 45.4 ± 1.0
CC(=O)O/C=C/C=O.NN → CC(=O)OCC(C=O)NN: -15.6 ± 0.7, 59.2 ± 0.7
CNC.O=C/C=C\Cl → CN(C)C(O)/C=C\Cl: -14.2 ± 0.6, 21.7 ± 0.6
NC(=O)/C=C/C=O.S → N/C(O)=C/C(S)C=O: 2.6 ± 0.6, 22.1 ± 0.6
C=CC=O.NN → NNC/C=C\O: -14.0 ± 0.4, 16.3 ± 0.4
CC(=O)O.O=C/C=C/[SiH3] → O=C(O)CC([SiH3])/C=C\O: -15.0 ± 0.6, 52.4 ± 0.7
O=C/C=C\C(=O)O.c1c[nH]cn1 → O=CCC(C(=O)O)n1ccnc1: -17.1 ± 0.8, 60.1 ± 0.9
C/C=C/N(C)P.C=CCCl → CN(P)/C=C/CCCCCl: -24.8 ± 0.7, 83.6 ± 0.8